Isomers by computed energy, kJ/mol (gas phase, no zero-point energy; best shapes found; machine-learned potential, ±2 kJ/mol)

C=NC(=S)SSC < CSSC1(S)C=N1 < CSSC12CN1S2 < CSSC1=[N+]([S-])C1
0, 114, 163, 191

---

CCC(C=O)OC(C)=O < CCC1=COC(C)(O)O1 < C=C1O[C@@H](CC)[C@@H](O)O1 < C=C(O)OC(C=O)CC
0, 50, 74, 115

---

C=C=C1CCSC(F)=N1 < C=C1CC/C1=N/C(F)=S < C=C=C(C=C)NC(F)=S < C=C=C(C=C)/N=C(/F)S < C=C=C(CC=S)/N=C/F < C=C1C2=N[C@@H](F)SC[C@@H]12
0, 23, 51, 81, 101, 140

---

CC(C)(CO)[SiH](N)F < CC(C)(F)C[SiH](N)O < CC(C)(F)[SiH](N)CO
0, 6, 222